Loss of methanol: 12 computed examples (gas phase, no zero-point energy; products apart; closed-shell steps only; machine-learned potential)

(barrier, reaction energy; kcal/mol)
COC(CF)(CCN)NO | CO.NCC/C(CF)=N/O | 54.2 ± 0.7 | 3.1 ± 0.7
COC1=C(C)NSC(O)C1 | CC1=C=CC(O)SN1.CO | 87.3 ± 0.7 | 54.0 ± 0.7
CO[C@]1(CO)O[C@@H]1C | CC1O/C1=C\O.CO | 83.7 ± 0.3 | 31.8 ± 0.3
COC(O)CC=N | CO.N=CCC=O | 48.4 ± 0.5 | 17.7 ± 0.5
CNC(=O)C(N)OOC | C/N=C(\O)C(N)=O.CO | 62.4 ± 0.7 | -48.0 ± 0.6
C/C=C(\N)C(O)OC | C/C=C(\N)C=O.CO | 48.7 ± 0.6 | 8.9 ± 0.6
CC[C@H](F)[C@@](C)(CC)OC | C=C(CC)C(F)CC.CO | 67.0 ± 0.7 | 17.9 ± 0.7
C=CCNC(C)OC | C=CC/N=C/C.CO | 56.7 ± 0.6 | 13.3 ± 0.6
CCC(CO)C(C)C | CCC=C(C)C.CO | 90.2 ± 2.0 | 21.8 ± 0.3
COC(C)(CON)C(C)(C)C | C/C(=C/ON)C(C)(C)C.CO | 67.5 ± 0.8 | 14.4 ± 0.8
CONCC1(Cl)CC1 | CO.N=CC1(Cl)CC1 | 59.0 ± 0.6 | -20.4 ± 0.6
C=CN(C)C(C)(O)OC | C=CN(C)C(C)=O.CO | 35.4 ± 0.6 | -2.4 ± 0.6